Easiest computed reactions found for CC(=O)OC(=O)Cc1cccs1, by partner (gas phase, no zero-point energy; reactants and products apart)

| partner | products | barrier (kcal/mol) | reaction energy (kcal/mol) |
|---|---|---|---|
| ozone | CC(=O)OC(=O)CC1=C[CH-]C2OOO[S+]12 | 10.3 ± 2.3 | -2.4 ± 1.1 |
| formic acid | CC(O)(OC=O)OC(=O)Cc1cccs1 | 12.9 ± 1.1 | -2.2 ± 1.1 |
| hydrogen chloride | CC(=O)OC(O)(Cl)Cc1cccs1 | 21.3 ± 0.9 | -6.8 ± 0.9 |
| methyl azide | CC(=O)OC(=O)CC1=C[C@@H]2[C@@H](N=NN2C)S1 | 24.9 ± 1.1 | -10.4 ± 1.1 |
| furan | CC(=O)O[C@@]1(Cc2cccs2)O[C@H]2C=C[C@@H]1O2 | 32.9 ± 1.2 | 7.5 ± 1.2 |
| vinyl alcohol | CC(=O)OC(=O)CC1(CC=O)CC=CS1 | 40.0 ± 1.1 | -11.7 ± 1.1 |
| silane | CC=O.O=C(Cc1cccs1)O[SiH3] | 40.2 ± 0.9 | -23.8 ± 0.9 |
| phosphine | CC(O)(P)OC(=O)Cc1cccs1 | 45.8 ± 0.9 | -7.0 ± 0.9 |